[1,6] shift of a group: 8 computed examples (gas phase, electronic energies; from a machine-learned potential)

barrier, reaction energy in kcal/mol
NCC([O-])C(=O)CC1CC1 → [CH2-][C@H]1CO[C@H](CN)C(=O)C1: 40.7 ± 0.7, +22.8 ± 0.7
O=C(C[O-])CC1CO1 → O=C1COCC([O-])C1: 12.2 ± 0.3, -21.4 ± 0.3
NCC([O-])C(=O)CC1CC1 → [CH2-][C@H]1CO[C@@H](CN)C(=O)C1: 44.1 ± 0.7, +24.8 ± 0.7
CCC([O-])C(=O)CC1CC1 → [CH2-][C@H]1CO[C@H](CC)C(=O)C1: 37.5 ± 0.4, +19.9 ± 0.4
CC#C[C@H]([O-])C(=O)C[C@@H]1CO1 → CC#C[C@@H]1OC[C@H]([O-])CC1=O: 19.4 ± 0.5, -13.0 ± 0.5
NC(=O)[C@H]([O-])C(=O)C[C@H]1CO1 → NC(=O)[C@@H]1OC[C@@H]([O-])CC1=O: 16.8 ± 0.8, -9.6 ± 0.8
CCC([O-])C(=O)CC1CC1 → [CH2-][C@H]1CO[C@@H](CC)C(=O)C1: 38.6 ± 0.5, +20.0 ± 0.5
O=C(C[O-])CC1CC1 → [CH2-]C1COCC(=O)C1: 36.2 ± 0.4, +16.6 ± 0.3